Calculated reactions (electronic energies, gas phase; relative to separate molecules; closed-shell steps only; from a machine-learned potential)

CC(=O)N/C=C/[CH:1]=[CH2:2].CO/[CH:4]=C/C=[CH2:3]>>CO[C@@H:4]1C=C[CH2:3][C@H:1](/C=C/NC(C)=O)[CH2:2]1
formed C1-C3, C2-C4
activation energy 22.8 ± 1.0 kcal/mol

C=C/[CH:1]=C/[NH:2]C(C)=O.CO/[CH:4]=C/C=[CH2:3]>>C=C[CH:1](/C=[N:2]/C(C)=O)[CH2:3]/C=C/[CH2:4]OC
broken N2-H5; formed C1-C3, H5-C4
activation energy 62.5 ± 2.2 kcal/mol


C/C=[CH:1]/[B:2](O)[OH:3]>>CC=[CH2:1].O[B:2]=[O:3]
broken C1-B2, O3-H4; formed C1-H4
activation energy 65.2 ± 0.4 kcal/mol

C/[CH:2]=[CH:1]/B(O)[OH:3]>>C[CH2:2][CH:1]1B(O)[O:3]1
broken O3-H4; formed C1-O3, C2-H4
activation energy 74.9 ± 0.4 kcal/mol

O[B:4](O)/[CH:1]=[CH:2]/[CH3:3]>>O[B:4](O)[CH3:3].[CH:1]#[CH:2]
broken C1-B4, C2-C3; formed C3-B4
activation energy 104.6 ± 0.4 kcal/mol

OB(O)/[CH:1]=[CH:2]/[CH3:3]>>OB(O)[C:1]#[CH:2].[CH4:3]
broken C1-H4, C2-C3; formed C3-H4
activation energy 113.2 ± 0.5 kcal/mol